Calculated reactions, lowest barriers found (gas phase, electronic energies; products apart; closed-shell steps only; machine-learned potential)

reactant: COC(=O)CC(Br)C(C)(C)C
product: Br.COC(=O)/C=C/C(C)(C)C
barrier: 207 ± 3 kJ/mol
reaction energy: 77 ± 3 kJ/mol

reactant: COC(=O)CC(Br)C(C)(C)C
product: COC(=O)CC(C)C(C)(C)Br
barrier: 253 ± 3 kJ/mol
reaction energy: -6 ± 3 kJ/mol

reactant: COC(=O)CC(Br)C(C)(C)C
product: CC(C)(C)C(Br)C=C=O.CO
barrier: 321 ± 3 kJ/mol
reaction energy: 174 ± 3 kJ/mol

reactant: COC(=O)CC(Br)C(C)(C)C
product: C.C=C(C)C(Br)CC(=O)OC
barrier: 373 ± 9 kJ/mol
reaction energy: 86 ± 3 kJ/mol

reactant: COC(=O)CC(Br)C(C)(C)C
product: CC(C)C.COC(=O)/C=C/Br
barrier: 439 ± 3 kJ/mol
reaction energy: 112 ± 3 kJ/mol

reactant: COC(=O)CC(Br)C(C)(C)C
product: COCC(=O)C(Br)C(C)(C)C
barrier: 530 ± 3 kJ/mol
reaction energy: 104 ± 3 kJ/mol

---

reactant: C=C(CCCO)/N=C/C
product: C/C=N/C1(C)CCCO1
barrier: 233 ± 3 kJ/mol
reaction energy: -64 ± 3 kJ/mol

reactant: C=C(CCCO)/N=C/C
product: C=C(CC)/N=C/C.C=O
barrier: 391 ± 3 kJ/mol
reaction energy: 78 ± 3 kJ/mol